Addition, calculated reaction energy (electronic energies, gas phase; relative to separate molecules; closed-shell steps only)

reaction energy in kJ/mol
CBC.O/C=C/Cc1ccccc1 → CB(C)C(CO)Cc1ccccc1: -123 ± 4
C=P.O/C=C\C1CC1 → CPC(C=O)C1CC1: -149 ± 2
BO.C=CO → OBCCO: -136 ± 2
Br.O/C=C\CO → OCCC(O)Br: -86 ± 2
C=COC.N/C=C/O → CO[C@@H](C)[C@H](N)C=O: -137 ± 2
COC/C=C/O.O=CO → COCC(C=O)C(O)O: -44 ± 2
C=CO.CC(=O)O → CC(=O)OC(C)O: -97 ± 1
C#N.N/C=C\O → N=CC(O)C=N: -44 ± 2
C[C@@H]1O[C@H]1N=N.N#CC1(F)C=N1 → C[C@@H]1O/C1=N/NC(=N)[C@]1(F)C=N1: -71 ± 4
O/C=C/C(F)F.c1cc[nH]c1 → O=C[C@@H](C(F)F)[C@H]1C=CNC1: -20 ± 3
C=CO.O/C=C\C1CC1 → O=CC(CCO)C1CC1: -117 ± 2
CC(=O)/C=C/O.O=CO → CC(=O)/C=C/OC(O)O: 5 ± 2
Cl.NC/C=C/O → NCC(Cl)CO: -78 ± 2
C=CO.P → CC(O)P: -89 ± 1
N#C/C=C\O.Nc1ccccc1 → N=C=CC(O)Nc1ccccc1: 47 ± 4
C=CO.NC/C=C\O → C=COC(O)CCN: -74 ± 2
CC(=O)C/C=C\O.O → CC(=O)CCC(O)O: -77 ± 1
C#[N+][O-].N#C/C=C/O → N=C=CC(O)C#[N+][O-]: 27 ± 2
CC(C)/C=C\O.P → CC(C)C(P)CO: -83 ± 2
O/C=C/F.Oc1ccccc1 → O/C=C(/F)C1C=CCC(O)=C1: 27 ± 3
C=CC=C.NC(=O)/C=C/O → C=C=CCC(N)(O)/C=C/O: 81 ± 3
BO.CP(C)/C=C/O → BOC(CO)P(C)C: -30 ± 2
C=CO.Oc1ccccc1 → C=C(O)C1(O)C=CCC=C1: 42 ± 2
CNC.CS(=O)(=O)/C=C/O → CNCC(O)C=S(C)(=O)O: 75 ± 3
C=C(C)C(N)F.CNC(C)ON → CN[C@@H](CC[C@H](C)[C@@H](N)F)ON: -86 ± 4